[4+2] cycloaddition, calculated barrier and reaction energy (gas phase, no zero-point energy; relative to separate molecules; closed-shell steps only; ±0.8 kcal/mol)

barrier, reaction energy in kcal/mol
C1=CCC=C1.N#CC(=O)O>>O=C(O)C1=N[C@H]2C=C[C@@H]1C2  19.4  -11.6
C1=CCC=C1.N#Cc1cccs1>>N#CC1=C[C@H]2[C@@H](S1)[C@H]1C=C[C@@H]2C1  24.3  -9.8
C=CC(=C)C.N#CS>>CC1=CCN=C(S)C1  25.6  -30.1
C/N=C1N=CC\1=N/F.N=C/C=C(\S)Cl>>CN1C2=N[C@H](/C2=N\F)[C@@H](C=N)[C@]1(S)Cl  40.0  30.1
C=C1SC=C1N.O=C1CNC1S>>NC1=C2C[C@]3(CN[C@@H]3S)O[C@H]1S2  40.3  21.2
C#CC#N.C=CC=C>>C=CC1C=C=C=NC1  41.4  28.1
N#Cc1ccccc1.c1cc[nH]c1>>N#CC1=C[C@H]2[C@@H](C=C1)[C@@H]1C=C[C@H]2N1  41.6  28.9
COCC#N.Oc1ccccc1>>COCC1=N[C@H]2C=C[C@@H]1C(O)=C2  44.7  22.5
C=COC.CC#CC#N>>COC1CN=C=C=C1C  46.2  29.9
CC#N.Nc1ccccc1>>CC1=N[C@@H]2C=C[C@@]1(N)C=C2  50.8  30.3
C=COC.CC(=O)C#N>>COC1CN=C=C(C)O1  51.0  31.1
C=CO.CC(=O)C#N>>CC1=C=NCC(O)O1  51.2  28.9
C1=CCC=C1.N#Cc1ccncc1>>C1=N[C@H]2CC=C[C@H]2[C@@H]2C=NC=CC=12  54.0  41.4
C=CC=C.N#Cc1ccncc1>>C=C[C@H]1CN=C=C2C=CN=C[C@@H]21  56.3  43.9
N#Cc1ccco1.c1cc[nH]c1>>C1=N[C@H]2NC=C[C@H]2[C@@H]2C=COC=12  65.4  55.4